[R]C=CCCl with nitrone ([3+2] cycloaddition): calculated barriers against R (gas phase, electronic energies; relative to separate molecules; lowest routes found; from a machine-learned potential, ±3 kJ/mol)

R = carboxymethyl: C=[N+](C)[O-].O=C(O)C/C=C/CCl → CN1C[C@@H](CC(=O)O)[C@H](CCl)O1

| R | barrier (kJ/mol) | reaction energy (kJ/mol) |
|---|---|---|
| dimethylphosphino | 56 | -135 |
| vinyl | 52 | -119 |
| carboxymethyl | 54 | -144 |
| methoxycarbonyl | 31 | -135 |
| H | 54 | -144 |